Retro-[4+2] cycloaddition, calculated barrier and reaction energy (gas phase, no zero-point energy; products apart; closed-shell steps only; ±2 kJ/mol)

barrier, reaction energy in kJ/mol
CC1COCC(F)=C1O>>C=C(F)/C(O)=C/C.C=O  201  115
NP1CC=C=CC1>>C#CC=C.C=PN  170  104
O=C1N=CCC(S)O1>>C=CN=C=O.O=CS  186  62
OC1=CCNCN1>>C=CC(=N)O.C=N  168  85
CCC1=C(N)CCCN1>>C=C.C=C(N)C(=N)CC  248  126
CC(C)C1=COCCC1>>C=C.C=C(C=O)C(C)C  234  114